Calculated relative energies of isomers, kcal/mol (gas phase, electronic energies; best shapes found; from a machine-learned potential, ±0.6 kcal/mol)

| isomer | energy |
|---|---|
| CC(C)=N/N=C(/C)N | 0.0 |
| CC(=N)NN=C(C)C | 7.7 |
| C=C(N)NN=C(C)C | 16.8 |
| C=C(C)NNC(=C)N | 27.9 |
| CC1(C)CC(N)=[NH+][N-]1 | 28.5 |
| C=C([NH3+])[N-]N=C(C)C | 50.1 |
| C=C([NH-])[NH2+]N=C(C)C | 60.0 |

| isomer | energy |
|---|---|
| COCC1=CCCSS1 | 0.0 |
| C=C/C=C(/COC)SS | 14.6 |
| COCC(=S)/C=C/CS | 18.7 |
| C/C=C\C(COC)=S=S | 19.0 |
| COCC(=S)/C=C\CS | 20.0 |
| COCC1(SS)C=CC1 | 26.5 |
| C=C/C=C(/COC)[SH]=S | 36.5 |

| isomer | energy |
|---|---|
| C=C=C=CC(=O)N=C(C)C | 0.0 |
| C=C=C=CC1=NC(C)CO1 | 1.8 |
| C=C=CC=C=NC(C)C=O | 16.6 |

| isomer | energy |
|---|---|
| N[C@H]1CC[C@@H](O)S1 | 0.0 |
| NC(S)CCC=O | 10.6 |
| NC(S)C/C=C\O | 16.0 |
| NC(O)CCC=S | 16.3 |
| NC(S)C/C=C/O | 20.4 |

| isomer | energy |
|---|---|
| C=CC1=C(C)N(C)OCO1 | 0.0 |
| CC=C=C(C)N(C)OC=O | 4.6 |
| C=C1/C(=C\C)OCON1C | 5.9 |

| isomer | energy |
|---|---|
| N=CNCC(N)=O | 0.0 |
| N/C=N/CC(N)=O | 0.7 |
| NC1NCC(=O)N1 | 2.0 |
| NC1(O)CN=CN1 | 13.2 |
| N=CNCC(=N)O | 14.1 |
| N=C1CNC(N)O1 | 14.4 |

| isomer | energy |
|---|---|
| FCC/C=C1\CCO1 | 0.0 |
| OCCC#CCCF | 4.1 |
| C=C=C(CO)CCF | 5.9 |
| C=C=C(CF)CCO | 6.0 |

| isomer | energy |
|---|---|
| O=COC(=S)C[SiH](O)F | 0.0 |
| O=C(F)O[SiH](O)CC=S | 3.8 |
| O=CO[SiH](O)CC(F)=S | 7.0 |
| O[Si@H]1CC(=S)O[C@H](F)O1 | 11.3 |
| O[Si@H]1C=C(S)O[C@H](F)O1 | 16.1 |
| [O-][Si@H]1CC(=[SH+])O[C@H](F)O1 | 52.5 |
| CC(=S)OC(F)O[SiH]=O | 55.1 |

| isomer | energy |
|---|---|
| N#CNC(=O)CC(S)ON | 0.0 |
| CC(ON)S/C(O)=N/C#N | 5.7 |
| N#CN[C@]1(O)C[C@@H](ON)S1 | 11.2 |

| isomer | energy |
|---|---|
| CC(=O)CN(N)C=N | 0.0 |
| C=C(O)CN(N)C=N | 11.2 |
| C/C(O)=C\N(N)C=N | 11.9 |
| C=C([O-])CN(N)C=[NH2+] | 30.8 |
| CC(=O)CN([NH3+])[C-]=N | 61.4 |